Calculated reactions, lowest barriers found (gas phase, no zero-point energy; reactants and products apart; closed-shell steps only)

**C=C(O)CC1CO1**

| product | barrier (kcal/mol) | reaction energy (kcal/mol) |
|---|---|---|
| C=C(O)CCC=O | 54.0 ± 0.3 | -22.2 ± 0.3 |
| CC(=O)CC1CO1 | 59.9 ± 0.3 | -9.1 ± 0.3 |
| C=C(O)/C=C/CO | 61.1 ± 0.3 | -11.1 ± 0.3 |
| C=C(O)CC(C)=O | 65.4 ± 2.0 | -28.0 ± 0.3 |
| O[C@@]12COC[C@@H]1C2 | 68.1 ± 2.0 | -2.8 ± 0.3 |
| C=C=O.CC1CO1 | 93.5 ± 0.3 | 17.8 ± 0.3 |

**C[C@@]1(O)C=CC[C@H]1O**

| product | barrier (kcal/mol) | reaction energy (kcal/mol) |
|---|---|---|
| CC1=CC=CC1O.O | 66.0 ± 0.3 | 13.6 ± 0.3 |
| CC1=C(O)CC=C1.O | 67.0 ± 0.3 | 7.7 ± 0.3 |
| C=C1C=CCC1O.O | 68.2 ± 0.3 | 13.1 ± 0.3 |
| C=CCC(C)(O)C=O | 71.8 ± 0.4 | 6.9 ± 0.3 |
| C[C@@]12O[C@@H]1CC[C@H]2O | 72.3 ± 0.3 | 8.1 ± 0.3 |
| C/C(O)=C/CCC=O | 77.9 ± 0.3 | 4.8 ± 0.3 |
| CC(=O)/C=C\CCO | 87.1 ± 0.3 | 5.6 ± 0.3 |

**C#CC(F)CN=O**

| product | barrier (kcal/mol) | reaction energy (kcal/mol) |
|---|---|---|
| C=NOC=C=CF | 38.1 ± 0.5 | -4.2 ± 0.5 |
| C#C/C=C/N=O.F | 57.0 ± 0.5 | 4.1 ± 0.5 |
| C#C/C=C\N=O.F | 58.6 ± 0.5 | 6.2 ± 0.5 |
| C#CC(F)/C=N/O | 63.6 ± 0.5 | -14.5 ± 0.5 |
| O=NCC=C=CF | 69.9 ± 0.5 | 1.3 ± 0.5 |

**C=C/C=C(\O)CC(C)C**

| product | barrier (kcal/mol) | reaction energy (kcal/mol) |
|---|---|---|
| C/C=C\C(=O)CC(C)C | 24.3 ± 0.4 | -7.5 ± 0.4 |
| C/C=C/C(=O)CC(C)C | 59.4 ± 0.4 | -9.5 ± 0.4 |
| CC(C)CC(=O)C1CC1 | 62.7 ± 2.0 | -3.3 ± 0.4 |
| C=CC[C@]1(O)C[C@H](C)C1 | 101.5 ± 0.4 | 10.1 ± 0.4 |

**COc1ccc(C/C(O)=C/C(=O)O)cc1**

| product | barrier (kcal/mol) | reaction energy (kcal/mol) |
|---|---|---|
| C=C(O)Cc1ccc(OC)cc1.O=C=O | 70.9 ± 0.6 | 7.1 ± 0.6 |

**C=C[C@@]12C[C@@H]1N2**

| product | barrier (kcal/mol) | reaction energy (kcal/mol) |
|---|---|---|
| C=CC(=N)C=C | 31.5 ± 0.4 | -40.3 ± 0.4 |
| C=CC(=C)C=N | 32.4 ± 0.4 | -40.5 ± 0.4 |
| C/C=C1/CC=N1 | 44.8 ± 0.4 | -30.0 ± 0.4 |
| C=CC1CC=N1 | 55.2 ± 0.4 | -26.4 ± 0.4 |
| C/C=C1\C=CN1 | 66.7 ± 0.5 | -21.8 ± 0.4 |

**CON(C)CO.NC1(C=S)CC1**

| product | barrier (kcal/mol) | reaction energy (kcal/mol) |
|---|---|---|
| CON(CO)CCCC(N)C=S | 80.3 ± 1.0 | -23.1 ± 0.8 |

**C=NC(=C)C(C)(C)N**

| product | barrier (kcal/mol) | reaction energy (kcal/mol) |
|---|---|---|
| C=C=NC.CC(C)=N | 58.8 ± 0.8 | 22.4 ± 0.6 |
| C=C(C)N.C=C=NC | 64.9 ± 0.6 | 26.2 ± 0.6 |
| C=NC(=C)C(=C)C.N | 72.6 ± 0.6 | 14.1 ± 0.6 |
| C=N[C@@]1(C)C[C@@]1(C)N | 77.0 ± 2.1 | 8.1 ± 0.6 |

**CO/C=C(\O)CCC(C)=O**

| product | barrier (kcal/mol) | reaction energy (kcal/mol) |
|---|---|---|
| CO[C@@H]1C(=O)CC[C@]1(C)O | 34.9 ± 0.4 | -13.9 ± 0.4 |

**C=CN(O)CCl.CCC(C)C=S**

| product | barrier (kcal/mol) | reaction energy (kcal/mol) |
|---|---|---|
| CC[C@@H](C)C[C@H](C=S)N(O)CCl | 67.4 ± 2.2 | -19.6 ± 0.9 |
| C=CN(CCl)OC=S.CCCC | 72.6 ± 0.8 | 1.8 ± 0.8 |

**C=C(O)CCC(C)=O**

| product | barrier (kcal/mol) | reaction energy (kcal/mol) |
|---|---|---|
| CC1(O)CCC(=O)C1 | 36.6 ± 0.3 | -12.4 ± 0.3 |
| C=C1CCC(C)(O)O1 | 53.4 ± 0.3 | -2.9 ± 0.3 |
| C=C(O)COC(=C)C | 56.4 ± 0.3 | 22.5 ± 0.3 |
| CC(=O)CCC(C)=O | 58.5 ± 0.3 | -11.3 ± 0.3 |
| CC1(O)CC=C(O)C1 | 59.2 ± 0.3 | -1.0 ± 0.3 |
| CC1(O)C=C(O)CC1 | 69.6 ± 0.4 | -1.8 ± 0.3 |
| C=C(O)CCC(=C)O | 71.0 ± 0.3 | 13.9 ± 0.3 |
| C=C1CCC(O)CO1 | 76.8 ± 0.3 | 10.6 ± 0.3 |
| C=C=O.CCC(C)=O | 93.6 ± 0.3 | 18.6 ± 0.3 |

**C#CC/C=C(\C)O**

| product | barrier (kcal/mol) | reaction energy (kcal/mol) |
|---|---|---|
| C=C1CC1C(C)=O | 49.3 ± 0.3 | -8.7 ± 0.3 |
| C=C(O)C1CC1=C | 51.9 ± 0.3 | 4.1 ± 0.3 |
| C#CCCC(C)=O | 56.3 ± 0.3 | -12.6 ± 0.3 |
| C=C1CC=C(O)C1 | 83.1 ± 2.0 | -29.5 ± 0.3 |